Computed reactions, easiest found (electronic energies, gas phase; products apart; closed-shell steps only; from a machine-learned potential)

C=CC1(C)C(=C)ONC1=S

| product | barrier (kcal/mol) | reaction energy (kcal/mol) |
|---|---|---|
| C#C.Cc1o[nH]c(=S)c1C | 58 ± 1 | 21 ± 1 |
| C=C1ON=C2SCCC12C | 66 ± 1 | -16 ± 1 |
| C=CCc1o[nH]c(=S)c1C | 69 ± 2 | -15 ± 1 |
| C=CC(C)(C(C)=O)C1=NS1 | 77 ± 1 | -8 ± 1 |
| C#CONC(=S)/C(C)=C/C | 78 ± 1 | 46 ± 1 |

---

CN(C)CC(O)(CO)C(=O)F

| product | barrier (kcal/mol) | reaction energy (kcal/mol) |
|---|---|---|
| CN(C)CC(=O)CO.F.[C-]#[O+] | 45 ± 1 | 19 ± 1 |
| CN(C)C.O=C(F)C(=O)CO | 89 ± 1 | 22 ± 1 |
| C=O.CN(C)CC(O)C(=O)F | 93 ± 1 | 23 ± 1 |

---

C/C=N/OC#CC1CC1

| product | barrier (kcal/mol) | reaction energy (kcal/mol) |
|---|---|---|
| CC#N.O=C=CC1CC1 | 9 ± 1 | -62 ± 1 |